Computed activation energies (gas phase, no zero-point energy; relative to separate molecules; closed-shell steps only; machine-learned potential)

reaction, barrier (kcal/mol)
CN/C(C)=C(/C)CF >> C=C(C)/C(C)=N/C.F  20.9 ± 0.6
CN/C(C)=C(/C)CF >> C.CN=C=C(C)CF  100.6 ± 2.1
C=C=C(F)[C@@]1(C)C[C@@]1(C)O >> C=C/C(F)=C(/C)CC(C)=O  19.4 ± 0.7
C=C=C(F)[C@@]1(C)C[C@@]1(C)O >> CC1=C(F)[C@@]2(C)C[C@@]2(C)O1  61.9 ± 0.7
C=C=C(F)[C@@]1(C)C[C@@]1(C)O >> CC#CF.CC1=CC1(C)O  80.2 ± 0.7
C=C(N)[C@@H](O)C[C@@H](C)Cl >> CC(=[NH2+])[C@@H]([O-])C[C@@H](C)Cl  46.5 ± 0.6
C=C(N)[C@@H](O)C[C@@H](C)Cl >> C=C(N)C(O)/C=C/C.Cl  52.9 ± 0.6
C=C(N)[C@@H](O)C[C@@H](C)Cl >> C=CCC(O)C(=C)N.Cl  55.2 ± 0.7
C=C(N)[C@@H](O)C[C@@H](C)Cl >> C=CC[C@H](O)[C@@](C)(N)Cl  57.5 ± 0.7
C=C(N)[C@@H](O)C[C@@H](C)Cl >> C/C(N)=C/O.C=C(C)Cl  59.3 ± 0.7
C=C(N)[C@@H](O)C[C@@H](C)Cl >> CC(=N)[C@@H](O)C[C@@H](C)Cl  67.0 ± 0.6
C=C(N)[C@@H](O)C[C@@H](C)Cl >> C=C(N)/C=C/C(C)Cl.O  68.5 ± 0.6
CS(=O)(=O)N1C=CC=CC1 >> CS(=O)(=O)C1C=CC=NC1  42.3 ± 0.7
CS(=O)(=O)N1C=CC=CC1 >> C=S1(=O)OC2CC=CN1C2  89.8 ± 0.8
N/C=C1/CCSC1 >> C=C(C=N)CCS  49.3 ± 0.5
CN1NCNC1(C)C >> CNNCN=C(C)C  59.7 ± 0.6
CN1NCNC1(C)C >> C=C(C)NCNNC  63.3 ± 0.6
CN1NCNC1(C)C >> C=NN(C)C(C)(C)N  63.6 ± 0.6
CN1NCNC1(C)C >> C=NC(C)(C)N(C)N  65.3 ± 0.6
CN1NCNC1(C)C >> C=NC(C)(C)NCN  70.6 ± 0.6
OC[C@@H]1NC[C@@H](Cl)S1 >> OC/C=N/CC(S)Cl  40.5 ± 0.6
OC[C@@H]1NC[C@@H](Cl)S1 >> Cl.OCC1NC=CS1  46.1 ± 0.6
OC[C@@H]1NC[C@@H](Cl)S1 >> O[C@H]1CS[C@H](Cl)CN1  62.8 ± 0.6
OC[C@@H]1NC[C@@H](Cl)S1 >> C=C1NCC(Cl)S1.O  79.7 ± 0.6
OC[C@@H]1NC[C@@H](Cl)S1 >> OCC(S)N/C=C\Cl  80.8 ± 2.1
CON(C)C(C)(C=S)SC >> C=S.CON(C)/C(C)=C\S  35.0 ± 0.7
CON(C)C(C)(C=S)SC >> C=NOC.CS/C(C)=C/S  43.0 ± 0.7
CON(C)C(C)(C=S)SC >> C=NC(C)(C=S)SC.CO  62.3 ± 0.7
NC1(C=O)CP1O >> NC1=COP(O)C1  27.0 ± 0.5
NC1(C=O)CP1O >> C=P(O)=C(N)C=O  52.3 ± 2.1
NC1(C=O)CP1O >> N=C(C=O)CPO  74.1 ± 0.5
C=CC(/C=C/C)=C(\O)SC >> C/C=C(/C=C/C)C(=O)SC  19.4 ± 0.7
O=C1CC1(S)Br.O=C1OP1 >> O=C1OP1O[C@@H]1C[C@]1(S)Br  30.1 ± 0.7
O=C1CC1(S)Br.O=C1OP1 >> O[C@@]1(OC2=C[C@@]2(S)Br)OP1  44.3 ± 0.7
COCC#CCBr >> C=C=CCBr.C=O  48.4 ± 0.5
COCC#CCBr >> C=C=C(Br)COC  51.6 ± 2.1
COCC#CCBr >> Br.C=C=C=COC  52.6 ± 0.5
COCC#CCBr >> C=C=C(CBr)OC  65.4 ± 0.5